Easiest reactions found, calculated (gas phase, electronic energies; reactants and products apart)

CC1(S)CCN=C1N
  C[C@]12CCN[C@@]1(N)S2   barrier 182 ± 3 kJ/mol, ΔE 40 ± 2 kJ/mol
  CC1(S)CCNC1=N   barrier 228 ± 2 kJ/mol, ΔE 15 ± 2 kJ/mol
  CC1=C(N)N=CC1.S   barrier 230 ± 2 kJ/mol, ΔE 101 ± 2 kJ/mol
  CC1=CCN=C1N.S   barrier 264 ± 9 kJ/mol, ΔE 69 ± 2 kJ/mol
  C=C1CCN=C1N.S   barrier 271 ± 9 kJ/mol, ΔE 89 ± 2 kJ/mol
  CC/N=C(/N)C(C)=S   barrier 314 ± 2 kJ/mol, ΔE 83 ± 2 kJ/mol
  C[C@H]1C(N)=NC[C@H]1S   barrier 365 ± 2 kJ/mol, ΔE 11 ± 2 kJ/mol
  NC1=NCCC1CS   barrier 386 ± 3 kJ/mol, ΔE 11 ± 2 kJ/mol
CSC=C=O.Cl
  CSCC(=O)Cl   barrier 76 ± 2 kJ/mol, ΔE -111 ± 2 kJ/mol
  CS/C=C(\O)Cl   barrier 165 ± 2 kJ/mol, ΔE -33 ± 2 kJ/mol
  CS/C(O)=C/Cl   barrier 191 ± 2 kJ/mol, ΔE -46 ± 2 kJ/mol
C=CC(=C)C.C=CC=C=O
  CC1=CCC(C=C=O)CC1   barrier 97 ± 2 kJ/mol, ΔE -171 ± 2 kJ/mol
  C=C(C)C1CC=CC(=O)C1   barrier 99 ± 2 kJ/mol, ΔE -197 ± 2 kJ/mol
  C=CC1(C)CC=CC(=O)C1   barrier 106 ± 2 kJ/mol, ΔE -193 ± 2 kJ/mol